Computed reactant, transition state and product (electronic energies, gas phase; machine-learned potential, ±0.03 eV)

O=C=C1C=NC1(F)Cl → O=C=C=C/N=C(/F)Cl (ring opening)

9
reactant, positions in Å
O 0.956 -2.738 0.567
C 0.590 -1.644 0.470
C 0.160 -0.410 0.345
C 0.050 0.829 1.093
N -0.449 1.593 0.166
C -0.413 0.450 -0.777
F -1.630 0.104 -1.217
Cl 0.634 0.723 -2.156
H 0.297 1.110 2.107

9
transition state, 1.25 eV above the reactant
O 1.228 -2.813 1.003
C 0.807 -1.741 0.832
C 0.234 -0.625 0.478
C 0.083 0.668 0.953
N -0.615 1.445 0.141
C -0.679 0.742 -0.990
F -1.842 0.477 -1.504
Cl 0.527 0.804 -2.206
H 0.449 1.060 1.894

9
product, -0.02 eV relative to the reactant
O 1.919 -2.655 1.573
C 1.230 -1.794 1.206
C 0.377 -0.992 0.629
C 0.017 0.284 0.786
N -1.014 0.878 0.070
C -1.000 1.051 -1.161
F -2.046 1.563 -1.773
Cl 0.268 0.736 -2.268
H 0.441 0.942 1.537

Bond lengths, start to saddle to product (Å; atoms in order): C3–C6 1.53, 2.20, 3.05